Computed reactions and their energies (electronic energies, gas phase; products apart; ±2 kJ/mol)

Reactions of NC1=C(NCO)C1
- C=C([C]N)NCO: ΔE = -24 kJ/mol
- C=NC1=C(N)C1.O: ΔE = 41 kJ/mol
- NC1=CC/1=N/CO.[H][H]: ΔE = 94 kJ/mol
- CC(N)=C=NCO: ΔE = -95 kJ/mol
- CC(=C=N)NCO: ΔE = -101 kJ/mol

* * *

Reactions of C[C@]1(N)NN[C@H]2C[C@H]21
- C/C(N)=C/C[CH-][NH+]=N: ΔE = 33 kJ/mol
- C[C@@H]1C=NN[C@]1(C)N: ΔE = -109 kJ/mol

* * *

Reactions of [O+]#CC12O[BH-]1C2=S
- O=C1[S+]=C2[BH-]3OC312: ΔE = 71 kJ/mol
- B=O.O=C=C=C=S: ΔE = -129 kJ/mol
- O=C=C([O-])C1=[S+]B1: ΔE = 58 kJ/mol